Isomers by computed energy, kJ/mol (electronic energies, gas phase; best shapes found; from a machine-learned potential, ±3 kJ/mol)

isomer,energy
C=N/C(CC=O)=C(/N)Cl,0
C=C(O)/C(=N\C)C(=N)Cl,3
C/N=C(\C=C\O)C(=N)Cl,7
C=N[C@]1(C(=N)Cl)C[C@H]1O,56